Computed reactions and their energies (gas phase, no zero-point energy; products apart; closed-shell steps only; ±2 kJ/mol)

**C=C1C(C)=C2OCC=NC12**
  C=C=C(C)C1=CN=CCO1   energy change -12 kJ/mol  (ring opening)
  C=C1[C@]2(C)[C@@H]3N=CCO[C@@]132   energy change +114 kJ/mol
**COc1ccc(C#N)cc1**
  COC1=C=CC(C#N)=CC1   energy change +297 kJ/mol
**C/C=C(\SC)SC=O**
  CSC(=S)C(C)C=O   energy change -27 kJ/mol  ([1,3] shift of a group)
  C=C[C@]1(SC)S[C@@H]1O   energy change +47 kJ/mol
  CC#CSC.OC=S   energy change +151 kJ/mol
  C.C=CC(=S)SC=O   energy change +76 kJ/mol  (loss of methane)